Lowest calculated barriers found (gas phase, no zero-point energy; products apart; closed-shell steps only)

# C=COC(/C=C/NC(C)=O)c1ccco1

| product | barrier (kcal/mol) | reaction energy (kcal/mol) |
|---|---|---|
| CC(=O)N/C=C/C=C1/OC=CC1CC=O | 31.5 ± 1.1 | -7.1 ± 1.1 |
| C=COC(C/C=N\C(C)=O)c1ccco1 | 81.6 ± 1.1 | +7.4 ± 1.1 |

# CCC1C=CS1

| product | barrier (kcal/mol) | reaction energy (kcal/mol) |
|---|---|---|
| CC/C=C/C=S | 25.0 ± 0.4 | -5.7 ± 0.5 |
| C/C=C/CC=S | 75.5 ± 0.5 | -0.2 ± 0.4 |

# C=C(C)[C@@H]1SC[C@@H]1N

| product | barrier (kcal/mol) | reaction energy (kcal/mol) |
|---|---|---|
| CC(C)=CC(N)C=S | 52.5 ± 2.1 | +2.1 ± 0.6 |
| C=C(C)CSCC=N | 87.0 ± 0.6 | +0.2 ± 0.6 |
| C=C(C)C(C=N)SC | 92.8 ± 0.6 | +0.2 ± 0.6 |

# O=C1NCON=C1F

| product | barrier (kcal/mol) | reaction energy (kcal/mol) |
|---|---|---|
| OC1=NCON=C1F | 49.1 ± 0.6 | +8.1 ± 0.6 |
| N=C(F)C(=O)NC=O | 52.4 ± 2.1 | -44.1 ± 0.6 |
| C=NC(=O)/C(F)=N\O | 58.6 ± 0.6 | +20.0 ± 0.6 |
| N#CF.O=C1NCO1 | 81.7 ± 0.9 | +1.5 ± 0.6 |
| O=C1NC(O)N=C1F | 81.9 ± 2.1 | -44.4 ± 0.6 |
| C=NC(=O)C(F)N=O | 90.2 ± 0.6 | +34.8 ± 0.6 |

# CC1CCOCNC1

| product | barrier (kcal/mol) | reaction energy (kcal/mol) |
|---|---|---|
| C=NCC(C)CCO | 56.0 ± 0.6 | +6.2 ± 0.6 |
| C=O.CC1CCNC1 | 69.1 ± 0.6 | +16.9 ± 0.6 |
| C=CC(C)CNCO | 71.5 ± 0.6 | +9.3 ± 0.6 |
| C=NCOCCCC | 104.4 ± 0.6 | +15.2 ± 0.6 |
| CC1(C)CCOCN1 | 107.7 ± 0.6 | -7.2 ± 0.6 |

# C=COC(C=C)CO

| product | barrier (kcal/mol) | reaction energy (kcal/mol) |
|---|---|---|
| O=CCC/C=C/CO | 33.2 ± 0.3 | -14.9 ± 0.3 |
| O=CCC/C=C\CO | 33.5 ± 0.3 | -14.6 ± 0.3 |
| C=C/C=C/O.CC=O | 48.1 ± 0.3 | +0.2 ± 0.3 |
| C/C=C/CO.C=C=O | 52.1 ± 0.3 | +5.2 ± 0.3 |
| C=C[C@@H]1CO[C@H](C)O1 | 52.3 ± 0.3 | -15.0 ± 0.3 |
| C=C=CCO.CC=O | 57.5 ± 0.3 | +18.8 ± 0.3 |
| C=COC(=C)C=C.O | 72.6 ± 0.3 | +7.5 ± 0.3 |
| C=CO[C@@H]1CO[C@@H]1C | 73.3 ± 0.3 | +8.7 ± 0.3 |
| C=COC1CCOC1 | 78.4 ± 0.3 | -7.0 ± 0.3 |

# CCOC(C=O)N(C)N

| product | barrier (kcal/mol) | reaction energy (kcal/mol) |
|---|---|---|
| CCO[C@@H]1[C@@H](O)NN1C | 47.3 ± 0.6 | +7.5 ± 0.6 |
| CC=O.CN(N)/C=C/O | 51.4 ± 0.6 | +16.1 ± 0.6 |
| CCO/C=N/C.NC=O | 59.6 ± 0.6 | -31.1 ± 0.6 |
| C=C.CN(N)C(O)C=O | 70.7 ± 0.6 | +15.0 ± 0.6 |
| C=NC(C=O)OCC.N | 76.1 ± 0.6 | -7.0 ± 0.6 |
| CCO/C(=C/O)N(C)N | 79.0 ± 0.7 | +6.7 ± 0.6 |

# C=C(Cl)C(=C)c1cc[nH]c1

| product | barrier (kcal/mol) | reaction energy (kcal/mol) |
|---|---|---|
| ClC1=C(c2cc[nH]c2)CC1 | 38.5 ± 0.7 | +1.9 ± 0.7 |